Calculated relative energies of isomers, kcal/mol (gas phase, electronic energies; best shapes found; ±0.4 kcal/mol)

C=C1O/C(=C/CO)C1=O < C=C(O)C(=O)/C=C1\CO1 < C=C(O)C(=O)C#CCO < C=C(O)C(O)=C=C=CO
0.0, 0.1, 0.7, 17.0

---

CC/N=C/NC < CN[C@@H]1N[C@@H]1C < C[CH-]/[NH+]=C\NC
0.0, 18.7, 45.0